Calculated reactions and barriers (electronic energies, gas phase; products apart; from a machine-learned potential, ±0.5 kcal/mol)

NC/C(=C/[NH:2][SH:3])[SH:1] → NCC(C=[NH:2])=[S:1].[SH2:3] (loss of hydrogen sulfide): broken S1-H4, N2-S3; formed S3-H4; activation energy 37 kcal/mol, energy change 8 kcal/mol